Isomers by computed energy, kJ/mol (gas phase, no zero-point energy; best shapes found; ±2 kJ/mol)

C=C/N=C(\C=C=O)CC < C/C=N\C(=C=C=O)CC < C=CN1C(=C=O)C1CC
0, 51, 165

C[C@@H]1CC(N)=N[C@H]1O < CC1CON=C(N)C1 < CC1CONC(=N)C1 < C=C(C)C/C(N)=N\O < CC(C)CON=C=N < C=C(C)CC(N)N=O
0, 170, 195, 202, 289, 292